Computed reactions, easiest found (electronic energies, gas phase; products apart; closed-shell steps only)

reaction, barrier, reaction energy (kJ/mol)
OC1=CS[C@@]2(Br)C[C@@]12Br >> C=C1SC=C(O)C1(Br)Br  126 ± 3  -35 ± 3
OC1=CS[C@@]2(Br)C[C@@]12Br >> CC1(Br)C([O-])=C[S+]=C1Br  228 ± 3  22 ± 3
OC1=CS[C@@]2(Br)C[C@@]12Br >> O=C1CS[C@@]2(Br)C[C@@]12Br  261 ± 3  -30 ± 3
OC1=CS[C@@]2(Br)C[C@@]12Br >> O/C(=C/S)C1(Br)C=C1Br  317 ± 9  160 ± 3
N=NC1(S)CC1=O >> N#N.OC1=C(S)C1  91 ± 2  -138 ± 2
N=NC1(S)CC1=O >> N#N.[O-]C1=C([SH2+])C1  106 ± 2  25 ± 2
CC/C=N/CNC(C)N >> C/C=N/C/N=C/CC.N  254 ± 3  56 ± 3
CC1(C)NSCCS1 >> CC(C)=NSCCS  196 ± 2  38 ± 2
CC1(C)NSCCS1 >> CC(C)=N.S=CCS  321 ± 2  113 ± 2
CC1(C)NSCCS1 >> CC(C)=[NH+][S-].CC=S  336 ± 3  153 ± 3
CC1(C)NSCCS1 >> C.CC1=NSCCS1  416 ± 2  45 ± 2
N/N=C(\Cl)N1CC1F >> NN1CC(F)N=C1Cl  186 ± 9  -97 ± 2
N/N=C(\Cl)N1CC1F >> NN/C(Cl)=N\C=C\F  208 ± 2  -19 ± 2
N/N=C(\Cl)N1CC1F >> NN=C=NC(F)CCl  226 ± 9  -31 ± 2
N/N=C(\Cl)N1CC1F >> NN/C(Cl)=N\C=C/F  231 ± 9  -13 ± 2
N/N=C(\Cl)N1CC1F >> F.N/N=C(\Cl)N1C=C1  383 ± 2  234 ± 2
CCC(O)(P)CBr >> CCC(=P)CBr.O  230 ± 2  46 ± 2
CCC(O)(P)CBr >> Br.CCCC(=O)P  236 ± 2  33 ± 2
CCC(O)(P)CBr >> C/C=C(/P)CBr.O  295 ± 2  54 ± 2
CCC(O)(P)CBr >> CC.O=C(P)CBr  371 ± 2  59 ± 2
CCC(O)(P)CBr >> CBr.CCC(=O)P  382 ± 2  48 ± 2